Isomers, calculated energies in kcal/mol (gas phase, electronic energies; best shapes found; ±0.5 kcal/mol)

C=C(C)/C(C)=C/C(C)=O  0.0
C=C(C)[C@H]1C[C@@H]1C(C)=O  7.2
CC(=O)/C=C1/CCC1C  7.3
C=C(C)C(=C)/C=C(/C)O  8.5

FC1=C2OCC2N=NC1  0.0
C=C(F)C1OCC1=[N+]=[N-]  6.2
FC1=C2OC[C-]2[NH+]=NC1  18.9

C#C/C(O)=N/C=C\SN=C  0.0
C#CC(=O)C(C=N)SN=C  1.0
C#C[C@]1(O)N=C[C@@H]1SN=C  16.9

C=C1CC(=O)C1(C)OC  0.0
C=C1C/C(=C(/C)OC)O1  13.1
C=C=C/C([O-])=C(/C)[OH+]C  67.8

CC1OC1=C=NN  0.0
C=COC#CNN  10.0
C=CO/C=[C-]/[NH+]=N  16.0
NNC1=[C-][O+]=CC1  24.2

C/C=C\C(=N)CF  0.0
C=C/C=C(/N)CF  0.2
C=C/C=C(\N)CF  1.4
C=C(N)C/C=C\F  2.1
NC1(CF)C=CC1  13.4
FC[C@]12CC[C@H]1N2  22.2